Calculated reactions (gas phase, electronic energies; reactants and products apart; closed-shell steps only; from a machine-learned potential, ±0.7 kcal/mol)

CN(C)[CH:4]=[CH2:3].FC(F)(F)[CH:1]=C=[O:2] → CN(C)[CH2:4][CH2:3][O:2]C#[C:1]C(F)(F)F (addition): broken C1–H5; formed O2–C3, H5–C4; Ea = 55.6 kcal/mol   ΔE = 24.1 kcal/mol

CN(C)[CH:3]=[CH2:2].O=C=[CH:1]C(F)(F)F → CN(C)[CH2:3][CH2:2][C:1](=C=O)C(F)(F)F (addition): broken C1–H4; formed C1–C2, H4–C3; Ea = 71.5 kcal/mol   ΔE = -18.7 kcal/mol


CC[OH:3].NCC=[C:1]=[O:2] → CC[O:3]/[C:1](=C/CN)[OH:2] (addition): broken O3–H4; formed C1–O3, O2–H4; Ea = 28.5 kcal/mol   ΔE = -16.4 kcal/mol

CC[OH:3].NCC=[C:1]=[O:2] → CC[O:3]/[C:1](=C\CN)[OH:2] (addition): broken O3–H4; formed C1–O3, O2–H4; Ea = 30.4 kcal/mol   ΔE = -13.4 kcal/mol

CC[OH:3].NC[CH:1]=[C:2]=O → CC[O:3][C:2](=O)[CH2:1]CN (addition): broken O3–H4; formed C1–H4, C2–O3; Ea = 34.6 kcal/mol   ΔE = -43.2 kcal/mol


CBC=[C:1]=C(N)NC(=O)[NH2:2] → CB/C=[CH:1]/C(N)=[NH+]\C([O-])=[NH:2] ([1,5] hydrogen shift): broken N2–H3; formed C1–H3; Ea = 22.4 kcal/mol   ΔE = 6.0 kcal/mol

CBC=C=C([NH2:1])[NH:2]C(N)=O → CBC=C=C([NH3+:1])/[N:2]=C(/N)[O-] ([1,3] hydrogen shift): broken N2–H3; formed N1–H3; Ea = 47.1 kcal/mol   ΔE = 36.2 kcal/mol

CBC=C=C(N)[NH:1]C(=O)[NH2:2] → CBC=C=C(N)/[N:1]=C(\[O-])[NH3+:2] ([1,3] hydrogen shift): broken N1–H3; formed N2–H3; Ea = 49.4 kcal/mol   ΔE = 32.3 kcal/mol

CBC=C=C(N)[NH:1][C:2](=O)[NH2:3] → CBC=C=C(N)[N:1]=[C:2]=O.[NH3:3] (loss of ammonia): broken N1–H4, C2–N3; formed N3–H4; Ea = 50.4 kcal/mol   ΔE = 23.3 kcal/mol

CBC=C=C(N)[NH:1][C:2](=O)[NH2:3] → CBC=C=C(N)[NH2:1].O=[C:2]=[NH:3] (loss of isocyanic acid): broken N1–C2, N3–H4; formed N1–H4; Ea = 52.1 kcal/mol   ΔE = 20.4 kcal/mol

CB[CH:1]=[C:2]=C(N)NC([NH2:3])=[O:4] → CB[CH2:1][c:2]1c(N)[nH]c(=[NH:3])[o:4]1 (rearrangement): broken N3–H5; formed C1–H5, C2–O4; Ea = 73.5 kcal/mol   ΔE = -6.3 kcal/mol